Isomers by computed energy, kcal/mol (electronic energies, gas phase; best shapes found)

CN(F)CS[C@@]1(C)N[C@H](F)S1 < C/C(=[NH+]/C(F)[S-])SCN(C)F < CN(F)CSC(C)([S-])/[NH+]=C\F
0.0, 14.7 ± 0.8, 27.2 ± 0.8

C/C=C(/Cl)CCCl < CC/C(Cl)=C/CCl < C=C(CCl)CCCl < C=CC(Cl)CCCl < ClCCC1(Cl)CC1
0.0, 0.2 ± 0.5, 1.4 ± 0.5, 1.7 ± 0.5, 8.4 ± 0.5

N#CCC=C=O < N=C=CC=C=O < N=CC=C=C=O < N#CCC#CO < N=C1CC1=C=O
0.0, 24.1 ± 0.4, 29.5 ± 0.4, 30.4 ± 0.4, 40.0 ± 0.4

C[C@@H](CCPBr)[C@@H](F)Cl < C[C@@](Br)(CCP)[C@@H](F)Cl < C[C@@](Cl)(Br)[C@H](F)CCP < F[C@@H](Cl)[C@H](CBr)CCP
0.0, 18.0 ± 0.6, 20.3 ± 0.6, 21.4 ± 0.6

CC[C@@]1(C)NNC(=O)O[C@@H]1F < CCC(C)(NNC=O)C(=O)F < C/C=C(\C)C(F)OC(=O)NN < CC[C@@]1(C)NN=C(O)O[C@@H]1F < CC[C@@](C)(NN=C=O)[C@H](O)F < CC[C@]1(C)[C@@H](F)O[C@]2(O)NN21
0.0, 2.5 ± 0.8, 10.0 ± 0.8, 12.9 ± 0.8, 19.8 ± 0.8, 30.5 ± 0.8

CCSC=C=S < C/C=[S+]/C=C/[S-] < [S-]C1C=[S+]CC1
0.0, 18.6 ± 0.4, 23.6 ± 2.0